Hydrogen shift, carried by another molecule, calculated (electronic energies, gas phase; reactants and products apart; machine-learned potential, ±0.04 eV)

(barrier, reaction energy; eV)
OC/C=C/CF.[C]1C=NCN1>>C1=NCN=C1.OC/C=C/CF  1.48  -1.56
C=Cn1nn[nH]c1=O.CC#CCSC>>C=Cn1nnnc1O.CC#CCSC  1.98  +0.43
BN(N)/C=C/O.Cc1cnoc1O>>BN(N)/C=C/O.CC1C=NOC1=O  2.01  -0.16
C#CN/C=C/C.C[C@@H]1O[C@@H]1OP>>C=C=N/C=C/C.C[C@@H]1O[C@@H]1OP  2.31  -0.65